Isomers, calculated energies in eV (electronic energies, gas phase; best shapes found; ±0.02 eV)

isomer,energy
COC(/C=N/N)CN,0.00
CO/C(=C/NN)CN,0.39
COC(CN)C1NN1,0.64
CO[C@H]1CN[C@H]1NN,0.68